Easiest reactions found, calculated (gas phase, electronic energies; relative to separate molecules; from a machine-learned potential, ±0.9 kcal/mol)

Reactions of C=C1SCCS1.CC(=S)/N=C/Br
→ CC1=NC(Br)C2(CS1)SCCS2: Ea = 18.1 kcal/mol; ΔE -41.2 kcal/mol  ([4+2] cycloaddition)
→ C=C1SC[C@H]([C@@H](Br)/N=C(/C)S)S1: Ea = 40.6 kcal/mol; ΔE -24.8 kcal/mol  (addition)